Computed reactions, easiest found (electronic energies, gas phase; products apart; machine-learned potential, ±0.03 eV)

reaction, barrier, reaction energy (eV)
C=C/C(CF)=C(/S)OC -> C=CC(=C)C(=S)OC.F | 1.07 | -0.19
C=C/C(CF)=C(/S)OC -> C=CC(CF)C(=S)OC | 1.97 | -0.58
C=C/C(CF)=C(/S)OC -> COC1(S)CC=C1CF | 2.08 | 0.37
C=C/C(CF)=C(/S)OC -> CC/C=C(/CF)C(=O)S | 2.22 | -1.16
C=C/C(CF)=C(/S)OC -> C=CC(C)(CF)C(=O)S | 2.95 | -1.13